Computed reactions and their energies (gas phase, electronic energies; products apart; closed-shell steps only; ±2 kJ/mol)

Reactions of C/N=C/C/C(C)=N/C

| product | reaction energy (kJ/mol) | kind |
|---|---|---|
| C/N=C/C=C(/C)NC | -31 | [1,3] hydrogen shift |
| C/N=C(C)/C=C/NC | -2 | [1,3] hydrogen shift |
| C=N[C@H]1C[C@@]1(C)NC | +66 |  |
| C=C=NC.C=CNC | +148 |  |